Computed reactions, easiest found (electronic energies, gas phase; from a machine-learned potential)

Reactions of C/N=C(\C)N=C=NN

| product | barrier (eV) | reaction energy (eV) |
|---|---|---|
| CN/C(C)=N\[C]N=N | 1.55 ± 0.03 | 0.58 ± 0.02 |
| C/C(=N/C#N)N(C)N | 2.03 ± 0.09 | -0.88 ± 0.02 |
| C/N=C(C)/N=C/N=N | 3.64 ± 0.02 | 0.12 ± 0.02 |